Computed activation energies (gas phase, electronic energies; relative to separate molecules; closed-shell steps only)

From NC[n+]1ccccc1
* [NH2+]=CC1C=CCC=N1, Ea = 76.5 ± 0.6 kcal/mol
* C1=C[N+]2(C=CC1)CN2, Ea = 109.1 ± 0.6 kcal/mol

* * *

From C/N=C(/C)C(C)(C)CO
* C=O.CNC(C)=C(C)C, Ea = 42.4 ± 0.6 kcal/mol  (loss of formaldehyde)
* C=C(NC)C(C)(C)CO, Ea = 60.9 ± 0.6 kcal/mol  ([1,3] hydrogen shift)
* C.C=N/C(C)=C(\C)CO, Ea = 82.4 ± 0.7 kcal/mol  (loss of methane)

* * *

From O=C=C1CC(Br)(C=O)N1O
* O=CC1(Br)C/C(=N/O)C1=O, Ea = 22.3 ± 2.1 kcal/mol  ([1,3] shift of a group)
* O=CC1(Br)CC(C(=O)O)=N1, Ea = 30.0 ± 0.7 kcal/mol  ([1,3] shift of a group)
* O=CC(Br)(CC#CO)N=O, Ea = 49.1 ± 0.8 kcal/mol

* * *

From C1=CNC2CNC2=C1
* N=C/C=C\C1=CCN1, Ea = 46.4 ± 0.6 kcal/mol  (ring opening)
* C1=CC2=C(CN2)NC1, Ea = 57.8 ± 0.6 kcal/mol  ([1,5] hydrogen shift)
* C1=C[C@]23NC[C@H]2N3C1, Ea = 65.3 ± 0.6 kcal/mol
* C1=CC2(CCN2)N=C1, Ea = 89.3 ± 0.6 kcal/mol

* * *

From CCC#CNC.Cc1c[nH]sc1=O
* CCC(=C=NC)C1(O)SNC=C1C, Ea = 29.7 ± 0.9 kcal/mol  (addition)
* C=C1C(=O)SNC1/C(=C/CC)NC, Ea = 37.9 ± 0.9 kcal/mol  (addition)

* * *

From B/C(=C\N)CSCC
* C=C([BH2-]/[S+]=C/C)CN, Ea = 47.7 ± 0.6 kcal/mol
* CC[S+]1[BH2-]C(C=N)C1, Ea = 51.2 ± 0.6 kcal/mol
* B[C@H]1CS[C@H](C)[C@@H]1N, Ea = 76.2 ± 0.6 kcal/mol
* B/C(=C\N)CS.C=C, Ea = 77.4 ± 0.6 kcal/mol  (loss of ethylene)
* [BH2-]1[NH2+][C@H]2CCSC[C@H]12, Ea = 80.5 ± 0.6 kcal/mol

* * *

From O=C=C=NOC1C=N1
* N#CC(=O)/N=C\C=O, Ea = 9.0 ± 0.6 kcal/mol
* O=C=C(N=O)C1C=N1, Ea = 9.4 ± 0.6 kcal/mol  ([3,3] sigmatropic shift)

* * *

From C=C(C(=O)F)C(C#N)CC
* C=C.C=C(C=C=N)C(=O)F, Ea = 68.8 ± 0.7 kcal/mol  (loss of ethylene)
* CC/C(C#N)=C1/CC1(O)F, Ea = 70.1 ± 2.1 kcal/mol
* CC[C@H](C#N)[C@]1(F)CC1=O, Ea = 76.2 ± 0.7 kcal/mol
* C/C=C\C#N.C=C=C(O)F, Ea = 85.1 ± 0.7 kcal/mol
* C=C1[C@H](C#N)CC[C@]1(O)F, Ea = 87.6 ± 2.1 kcal/mol